Isomers, calculated energies in kcal/mol (electronic energies, gas phase; best shapes found; ±0.6 kcal/mol)

isomer,energy
CSC(=N)C1(C)CNOC1,0.0
C=NOC/C(C)=C(\N)SC,12.1
C=C(C)C(N)(CN=O)SC,19.8

isomer,energy
CN[C@H]1CC[C@H](Cl)C1,0.0
C/N=C/CCC(C)Cl,7.4
CCC(Cl)C/C=N/C,7.8
C/N=C\CCC(C)Cl,10.9
CCC(Cl)C/C=N\C,11.8

isomer,energy
S=C1C=NSCO1,0.0
N#CC1(S)OCS1,11.1
SC1=C=NSCO1,48.6

isomer,energy
C=N/N=C(\CO)SC,0.0
C=N/N=C(/CO)SC,3.3
CSC1(CO)CN=N1,15.2